Easiest reactions found, calculated (gas phase, electronic energies; products apart; machine-learned potential)

{"reactant": "C=NC(/C=C\\F)=C/C", "reactions_kcal_mol": [{"product": "CC1CN=C1/C=C\\F", "reaction_energy": -2.4, "barrier": 33.9, "error": 0.6, "type": "ring closure (ring of 4)"}, {"product": "C=C/C(=C\\CF)N=C", "reaction_energy": -0.2, "barrier": 38.7, "error": 0.6, "type": "[1,5] hydrogen shift"}, {"product": "C=CC(/C=C\\F)=N\\C", "reaction_energy": 1.8, "barrier": 63.2, "error": 0.6, "type": "[1,5] hydrogen shift"}]}


{"reactant": "CC#COC1=NC=C=CC1=O", "reactions_kcal_mol": [{"product": "C#CC=C=O.CC#COC#N", "reaction_energy": 15.7, "barrier": 51.2, "error": 2.2, "type": "retro-[4+2] cycloaddition"}, {"product": "CC1=C2OC23N=CC1=CC3=O", "reaction_energy": 39.4, "barrier": 66.9, "error": 2.2}]}